Lowest calculated barriers found (electronic energies, gas phase; relative to separate molecules; machine-learned potential, ±0.8 kcal/mol)

C/C=C\C1CO1.P

| product | barrier (kcal/mol) | reaction energy (kcal/mol) |
|---|---|---|
| CC[C@@H](P)[C@@H]1CO1 | 47.7 | -24.5 |
| C/C=C\C(C)OP | 75.7 | -43.5 |

C=C/C=C/B(O)O.CC(=O)O

| product | barrier (kcal/mol) | reaction energy (kcal/mol) |
|---|---|---|
| C=C(O)OC(C)/C=C/B(O)O | 49.0 | 13.2 |
| C=CC(CB(O)O)OC(C)=O | 50.0 | -11.1 |
| CC(=O)OCC/C=C/B(O)O | 57.1 | -10.9 |